Computed reactions, easiest found (gas phase, electronic energies; products apart; ±2 kJ/mol)

reaction, barrier, reaction energy (kJ/mol)
O=C1NNCNC1O>>NCNNC(=O)C=O,166,+23
O=C1NNCNC1O>>O[C@@]12NNCN[C@@H]1O2,190,+136
O=C1NNCNC1O>>OC1=NNCNC1O,201,+32
O=C1NNCNC1O>>O.O=C1C=NCNN1,236,+39
O=C1NNCNC1O>>N=CNC(O)C(=N)O,274,-80